Loss of hydrogen bromide: 10 computed examples (gas phase, electronic energies; reactants and products apart; closed-shell steps only; from a machine-learned potential, ±0.7 kcal/mol)

reaction energy, barrier in kcal/mol
CC(N)(S)Br | Br.CC(N)=S | 3 | 15
C[SiH2]C#CO.OC(Cl)(Cl)Br | Br.C[SiH2]C#CO.O=C(Cl)Cl | -6 | 24
C/C=N\C(=O)Br | Br.C=CN=C=O | 10 | 30
CCC(CS)(SC)C(=O)Br | Br.CCC1(SC)CSC1=O | 9 | 33
CC/C(=C\NO)CC(S)Br | Br.CC/C(=C\NO)CC=S | 18 | 38
BCC(Br)C(C)(C)CCC | B/C=C/C(C)(C)CCC.Br | 15 | 44
C=C1CCCC1(F)Br | Br.C=C1CCC=C1F | 17 | 44
CCC(C)(Br)C1CNC1 | Br.CCC(C)=C1CNC1 | 23 | 48
CP(C(N)Cl)C(C)(C)Br | Br.C=C(C)P(C)C(N)Cl | 22 | 49
C=CC(Cl)C(=O)C(=C)Br | Br.C#CC(=O)C(Cl)C=C | 34 | 79